Computed activation energies (gas phase, no zero-point energy; relative to separate molecules; ±0.9 kcal/mol)

reactant: C=NC(=O)NBr.N=CCN(O)Br
product: [O-]/C(=N\C/[NH+]=C/CN(O)Br)NBr
barrier: 7.4 kcal/mol

reactant: C=NC(=O)NBr.N=CCN(O)Br
product: N=C(C/N=C(\O)NBr)CN(O)Br
barrier: 43.4 kcal/mol